Computed activation energies (gas phase, electronic energies; relative to separate molecules; from a machine-learned potential)

{
 "reactant": "ClC1=CCN=C1.S=C1OCCO1",
 "reactions_kcal_mol": [
  {
   "product": "ClC1=CN2CC1C1(OCCO1)S2",
   "barrier": 34.5,
   "error": 0.9,
   "type": "[4+2] cycloaddition"
  },
  {
   "product": "S=C1OC[C@H]([C@@H]2CNC=C2Cl)O1",
   "barrier": 57.3,
   "error": 2.2,
   "type": "addition"
  },
  {
   "product": "S=C1OCCO[C@H]2CN=C[C@@]12Cl",
   "barrier": 60.8,
   "error": 0.8
  }
 ]
}


{
 "reactant": "CC1(C)CON1.CN1C(=N)C1=O",
 "reactions_kcal_mol": [
  {
   "product": "C/N=C(\\N)C(=O)N1OCC1(C)C",
   "barrier": 10.3,
   "error": 0.8
  }
 ]
}